Calculated reactions (electronic energies, gas phase; products apart; closed-shell steps only; from a machine-learned potential, ±0.5 kcal/mol)

CCC[C@@]1(C)CC[C@:1]1([CH3:2])[OH:3] → CCCC1(C)CC[C:1]1=[CH2:2].[OH2:3] (loss of water): broken C1–O3, C2–H4; formed O3–H4; activation energy 73 kcal/mol; reaction energy 17 kcal/mol

CCC[C@@]1(C)C[CH2:1][C@:2]1(C)[OH:3] → CCCC(C)(C[CH3:1])[C:2](C)=[O:3] (rearrangement): broken C1–C2, O3–H4; formed C1–H4; activation energy 73 kcal/mol; reaction energy -15 kcal/mol

CCC[C@@]1(C)CC[C@:1]1([CH3:2])[OH:3] → CCCC1(C)CC[C:1]1=[O:3].[CH4:2] (loss of methane): broken C1–C2, O3–H4; formed C2–H4; activation energy 91 kcal/mol; reaction energy 7 kcal/mol